Computed reactions, easiest found (gas phase, electronic energies; reactants and products apart; closed-shell steps only; machine-learned potential)

C=NC(CC)(ON)C(C)=S
* C#N.CC/C(ON)=C(/C)S, Ea = 34.2 ± 0.7 kcal/mol; ΔE = 6.4 ± 0.7 kcal/mol
* CCC1(C(C)=S)NCNO1, Ea = 51.4 ± 0.7 kcal/mol; ΔE = -16.3 ± 0.7 kcal/mol
* C/N=C(\ON)C(C)=S.C=C, Ea = 52.2 ± 0.7 kcal/mol; ΔE = 22.7 ± 0.7 kcal/mol
* C=C1SN(C)C1(CC)ON, Ea = 67.4 ± 0.7 kcal/mol; ΔE = 13.6 ± 0.7 kcal/mol
* C=C=S.CC/C(=N/C)ON, Ea = 68.0 ± 0.7 kcal/mol; ΔE = 23.9 ± 0.7 kcal/mol

* * *

CO/C(NC(O)CO)=C(\C)S
* COC(=N)C(C)S.O=CCO, Ea = 34.4 ± 0.8 kcal/mol; ΔE = 3.4 ± 0.8 kcal/mol
* COC(=N)C(C)S.O/C=C\O, Ea = 55.0 ± 0.8 kcal/mol; ΔE = 10.4 ± 0.8 kcal/mol
* CO/C(N/C=C\O)=C(\C)S.O, Ea = 62.4 ± 0.8 kcal/mol; ΔE = 15.2 ± 0.8 kcal/mol
* COC(/N=C\CO)=C(\C)S.O, Ea = 63.4 ± 0.8 kcal/mol; ΔE = 19.1 ± 0.8 kcal/mol
* CO[C@H]1N[C@H](O)CO[C@@]1(C)S, Ea = 77.7 ± 0.8 kcal/mol; ΔE = -6.1 ± 0.8 kcal/mol

* * *

FC1=C[C@H]2O[C@@H]12.N=C=C=CC=O
* N#C/C(=C\C=O)[C@]1(F)C[C@H]2O[C@H]21, Ea = 6.8 ± 0.8 kcal/mol; ΔE = -82.7 ± 0.8 kcal/mol
* N=C1/C(=C\C=O)[C@@]2(F)[C@@H]3O[C@@H]3[C@@H]12, Ea = 13.9 ± 0.9 kcal/mol; ΔE = -64.7 ± 0.8 kcal/mol

* * *

C/C=C(\NC)C(C)(OC)SC
* C=S.CC/C(NC)=C(\C)OC, Ea = 41.2 ± 0.8 kcal/mol; ΔE = 26.8 ± 0.8 kcal/mol
* C=C(SC)/C(=C/C)NC.CO, Ea = 64.2 ± 0.8 kcal/mol; ΔE = 14.5 ± 0.8 kcal/mol
* CC/C(=N/C)C(C)(OC)SC, Ea = 69.0 ± 0.8 kcal/mol; ΔE = -1.3 ± 0.8 kcal/mol
* CC=C=NC.COC(C)SC, Ea = 111.4 ± 0.8 kcal/mol; ΔE = 26.2 ± 0.8 kcal/mol

* * *

C/C(=N\S)[C@H](F)[C@@H](C)Br
* Br.C=CC(F)/C(C)=N/S, Ea = 58.5 ± 0.6 kcal/mol; ΔE = 22.7 ± 0.6 kcal/mol
* C/C(NS)=C(\F)C(C)Br, Ea = 65.3 ± 0.6 kcal/mol; ΔE = 9.0 ± 0.6 kcal/mol
* C/C(=C\F)NS.C=CBr, Ea = 66.6 ± 0.7 kcal/mol; ΔE = 40.8 ± 0.6 kcal/mol
* C/C(Br)=C/C(C)=N/S.F, Ea = 69.0 ± 0.6 kcal/mol; ΔE = 12.4 ± 0.6 kcal/mol
* C.C[C@@H](Br)[C@@H](F)C#[N+][S-], Ea = 72.5 ± 0.6 kcal/mol; ΔE = 29.0 ± 0.6 kcal/mol

* * *

CC(=O)[C@H](C)N(C)[C@@H](O)Cl
* CC(=O)C(C)N(C)C=O.Cl, Ea = 5.9 ± 0.7 kcal/mol; ΔE = -5.7 ± 0.7 kcal/mol
* CNC(C)C(C)=O.O=CCl, Ea = 39.4 ± 0.7 kcal/mol; ΔE = 11.0 ± 0.7 kcal/mol
* C/C(O)=C(/C)N(C)C(O)Cl, Ea = 72.7 ± 0.7 kcal/mol; ΔE = 7.6 ± 0.7 kcal/mol
* C=C(O)[C@H](C)N(C)[C@@H](O)Cl, Ea = 73.3 ± 0.7 kcal/mol; ΔE = 10.8 ± 0.7 kcal/mol
* C=CN(C)C(O)Cl.CC=O, Ea = 81.7 ± 0.8 kcal/mol; ΔE = 24.2 ± 0.7 kcal/mol
* C.CC(=C=O)N(C)C(O)Cl, Ea = 90.8 ± 0.7 kcal/mol; ΔE = 28.8 ± 0.7 kcal/mol

* * *

C=[N+](C)[O-].O=C=O
* CN1COC(=O)O1, Ea = 23.2 ± 0.5 kcal/mol; ΔE = -1.4 ± 0.5 kcal/mol
* C=[N+]([O-])CC(=O)O, Ea = 42.2 ± 0.5 kcal/mol; ΔE = 5.2 ± 0.5 kcal/mol
* C=NOC(=O)OC, Ea = 71.4 ± 0.6 kcal/mol; ΔE = 6.4 ± 0.5 kcal/mol

* * *

CCC[C@H](C)[C@H]1CO[C@@H](C)C1
* C=C(C[C@H](C)O)[C@@H](C)CCC, Ea = 88.7 ± 0.4 kcal/mol; ΔE = 9.1 ± 0.4 kcal/mol
* CCC[C@H](C)[C@@H](C)CC(C)=O, Ea = 92.1 ± 2.0 kcal/mol; ΔE = -5.3 ± 0.4 kcal/mol

* * *

O=C=C1C(=S)OC12NO2
* O=C=C=C1NO1.O=C=S, Ea = 30.9 ± 0.7 kcal/mol; ΔE = -3.5 ± 0.6 kcal/mol
* O=C=C1C(=O)NOC1=S, Ea = 32.6 ± 2.1 kcal/mol; ΔE = -49.3 ± 0.7 kcal/mol

* * *

BrC1=CCSS1.C#CC(=C)NC
* CNC1=C=C[C@]2(Br)SSC[C@@H]2C1, Ea = 25.2 ± 0.9 kcal/mol; ΔE = -31.2 ± 0.8 kcal/mol
* CNC1=C=C[C@H]2CSS[C@@]2(Br)C1, Ea = 25.6 ± 0.8 kcal/mol; ΔE = -28.4 ± 0.8 kcal/mol

* * *

CNCOCC=C=O
* C=CC=O.CNC=O, Ea = 38.8 ± 0.6 kcal/mol; ΔE = -13.7 ± 0.6 kcal/mol
* C=NC.O=C=CCO, Ea = 52.6 ± 0.6 kcal/mol; ΔE = 15.0 ± 0.6 kcal/mol
* CNC.O=C=CC=O, Ea = 62.5 ± 0.6 kcal/mol; ΔE = 3.2 ± 0.6 kcal/mol

* * *

C/C=C(\O)SS.C=CC1=CN1
* C=CC1=N[C@H]1[C@@](O)(CC)SS, Ea = 13.0 ± 0.8 kcal/mol; ΔE = -57.6 ± 0.8 kcal/mol